Calculated reactions, lowest barriers found (gas phase, no zero-point energy; ±0.6 kcal/mol)

{
 "reactant": "C/C=C(F)/C(N)=N\\O",
 "reactions_kcal_mol": [
  {
   "product": "CC/C(F)=C(/N)N=O",
   "barrier": 39.0,
   "reaction_energy": 10.5,
   "type": "[1,5] hydrogen shift"
  }
 ]
}